Calculated reactions, lowest barriers found (electronic energies, gas phase; products apart; machine-learned potential, ±0.8 kcal/mol)

Start: C=CNC(C=C)OC(F)(F)F

| product | barrier (kcal/mol) | reaction energy (kcal/mol) | kind |
|---|---|---|---|
| C=C/C=N/C=C.OC(F)(F)F | 23.8 | 8.1 |  |
| N=CCC/C=C/OC(F)(F)F | 44.2 | -2.7 | [3,3] sigmatropic shift |
| C=CC(/N=C/C)OC(F)(F)F | 67.3 | -3.9 | [1,3] hydrogen shift |
| C=C=COC(F)(F)F.CC=N | 74.8 | 35.3 |  |
| C[C@@H]1C=CN[C@@H]1OC(F)(F)F | 93.6 | -20.2 |  |